Isomers by computed energy, kcal/mol (gas phase, no zero-point energy; best shapes found; ±0.6 kcal/mol)

CS(=O)(=O)C1CCCO1 < C=CCC(O)S(C)(=O)=O < CS(=O)(=O)/C=C\CCO < C=S(=O)(O)C1CCCO1 < CS(=O)(O)=C1CCCO1 < CS1(=O)(O)C2COC1C2
0.0, 9.2, 13.6, 47.8, 57.4, 70.2

NN1C(=O)CCC(C=O)C1=O < NOC1=NC(=O)C(C=O)CC1 < NOC1=NC(=O)/C(=C/O)CC1 < NOC1=CCC(C=O)C(O)=N1
0.0, 32.8, 36.5, 50.4

C[C@H]1C[C@](C)(C=O)S1 < CC(=S)C/C(C)=C\O < CC(=C=O)CC(C)S
0.0, 6.8, 7.4

C=C(N)C(=C)CN=C=O < C=C=C(N)CC(=O)N=C < C=NC1(O)CC(=N)C1=C
0.0, 28.7, 33.2

C=CC1=C(N)C=C1 < C=CC=C=C[C]N < C=C[C@H]1C2=C[C@]21N
0.0, 7.2, 12.9

C=C1[C@H]2C(=O)C[C@H](C)N12 < C#CN1CC(=O)CC1C < C=C=N/C=C(/O)CC=C < C#CN1C=C(O)CC1C < C#CN(C=C=O)C(C)C < C=[C-][N+]1=CC(O)=CC1C
0.0, 3.3, 11.6, 16.1, 32.0, 33.3